Calculated reactions, lowest barriers found (gas phase, electronic energies; reactants and products apart; ±0.03 eV)

# C=CC1CCC1.c1cc[nH]c1

| product | barrier (eV) | reaction energy (eV) | kind |
|---|---|---|---|
| C1=C[C@@H]2N[C@H]1C[C@H]2C1CCC1 | 1.43 | -0.23 | [4+2] cycloaddition |
| C[C@@H](C1CCC1)[C@@H]1C=CN=C1 | 2.19 | -0.34 | addition |
| C=C[C@H]1C[C@@H]([C@@H]2C=CCN2)C1 | 3.10 | 0.16 | addition |
| C=C[C@@H]1CC[C@@H]1[C@@H]1C=CCN1 | 3.29 | 0.19 | addition |
| CC(c1cc[nH]c1)C1CCC1 | 3.89 | -1.14 | addition |

# ClC12NCC=C1NCCO2

| product | barrier (eV) | reaction energy (eV) | kind |
|---|---|---|---|
| C1=C2NCCOC2=NC1.Cl | 0.36 | 0.31 | loss of hydrogen chloride |
| OCCNC1=CCN=C1Cl | 2.98 | 0.19 |  |
| O=CCNC1=C(Cl)NCC1 | 3.06 | 0.54 |  |
| ClC12CCN=C1OCCN2 | 3.29 | -0.29 |  |